Isomers by computed energy, kJ/mol (gas phase, no zero-point energy; best shapes found; machine-learned potential, ±1.8 kJ/mol)

| isomer | energy |
|---|---|
| CC[SiH](Cl)CO | 0 |
| CCC(O)[SiH2]Cl | 32 |
| CC[SiH2]C(O)Cl | 152 |